Loss of hydrogen chloride, calculated (gas phase, electronic energies; products apart; closed-shell steps only; from a machine-learned potential)

(reaction energy, barrier; kcal/mol)
S=C=C1CONC1Cl>>Cl.S=C=C1C=NOC1  0.6 ± 0.6  22.8 ± 0.6
NC(SCl)C1OC=CO1>>Cl.N=C(S)C1OC=CO1  9.3 ± 0.6  42.8 ± 0.7
FC#CC1(Cl)CCC1>>Cl.FC#CC1=CCC1  17.7 ± 0.6  54.5 ± 0.6
O=C(Cl)ONCC(O)Cl>>Cl.O=CCNOC(=O)Cl  12.6 ± 0.6  39.0 ± 0.6
C/C=C1\CC1Cl>>C=CC1=CC1.Cl  28.3 ± 0.4  65.8 ± 0.4
C=C(CSC)/C(C)=C(\C)Cl>>C=C=C(C)C(=C)CSC.Cl  28.8 ± 0.7  68.5 ± 0.7
C[C@@H](Br)[C@@](C)(Cl)CO>>C/C(=C\O)C(C)Br.Cl  16.2 ± 0.6  58.3 ± 0.6
CC1=NC(Cl)OCC1>>CC1=CCOC=N1.Cl  14.5 ± 0.6  33.5 ± 0.6
CC(Cl)c1ncon1>>C=Cc1ncon1.Cl  16.1 ± 0.6  59.5 ± 0.6
COCC(Cl)C=O>>COCC=C=O.Cl  14.5 ± 0.5  78.4 ± 2.1
C[C@@H]1C[Si@H]1CCl>>C=[Si]1CC1C.Cl  41.8 ± 0.4  81.1 ± 2.0
COCC(Cl)C=O>>CO/C=C\C=O.Cl  9.8 ± 0.5  61.2 ± 0.5